Lowest calculated barriers found (gas phase, electronic energies; reactants and products apart; closed-shell steps only)

reactant: C[C@H](C/N=C/CF)C[C@@H](C)O
product: C[C@@H]1CN[C@H](CF)O[C@H](C)C1
barrier: 2.09 ± 0.03 eV
reaction energy: -0.26 ± 0.03 eV

---

reactant: FC1C=C1S.N=C=C=C1CO1
product: N=C=C=C([O-])C[C@H]1C(=[SH+])[C@H]1F
barrier: 0.76 ± 0.03 eV
reaction energy: -0.62 ± 0.09 eV

---

reactant: CC[C@H]1C=C(C)O[C@@H]1F
product: CCc1coc(C)c1.F
barrier: 2.26 ± 0.03 eV
reaction energy: 0.14 ± 0.03 eV

reactant: CC[C@H]1C=C(C)O[C@@H]1F
product: C=C.C[C@H]1C=C[C@@H](F)O1
barrier: 2.85 ± 0.03 eV
reaction energy: 1.37 ± 0.03 eV

reactant: CC[C@H]1C=C(C)O[C@@H]1F
product: CC/C(=C/C(C)=O)CF
barrier: 3.45 ± 0.03 eV
reaction energy: 0.29 ± 0.03 eV

reactant: CC[C@H]1C=C(C)O[C@@H]1F
product: C=C=C[C@H](CC)[C@H](O)F
barrier: 3.73 ± 0.03 eV
reaction energy: 1.17 ± 0.03 eV

---

reactant: FC#CC(=S)N1OS1
product: O=S=NC(=S)C#CF
barrier: 0.69 ± 0.09 eV
reaction energy: -2.86 ± 0.02 eV

reactant: FC#CC(=S)N1OS1
product: O=C(F)C(=C=S)N=S
barrier: 1.50 ± 0.09 eV
reaction energy: -4.20 ± 0.09 eV

reactant: FC#CC(=S)N1OS1
product: FC(=S)C#CN1OS1
barrier: 1.84 ± 0.02 eV
reaction energy: -0.45 ± 0.02 eV

---

reactant: CC(=O)C1CNC1
product: C=NC/C=C(/C)O
barrier: 1.71 ± 0.02 eV
reaction energy: -0.08 ± 0.02 eV

reactant: CC(=O)C1CNC1
product: C=C(O)C1CNC1
barrier: 3.00 ± 0.02 eV
reaction energy: 0.46 ± 0.02 eV

reactant: CC(=O)C1CNC1
product: CC(O)=C1CNC1
barrier: 3.07 ± 0.02 eV
reaction energy: 0.53 ± 0.02 eV

reactant: CC(=O)C1CNC1
product: C.O=C=C1CNC1
barrier: 4.06 ± 0.02 eV
reaction energy: 1.38 ± 0.02 eV

---

reactant: CC1N=NSCN1
product: C/C=[NH+]/C[S-].N#N
barrier: 0.29 ± 0.02 eV
reaction energy: -0.86 ± 0.02 eV

reactant: CC1N=NSCN1
product: C/C=[NH+]\C[S-].N#N
barrier: 0.31 ± 0.02 eV
reaction energy: -0.82 ± 0.02 eV

reactant: CC1N=NSCN1
product: C=[NH+]C(C)/N=N\[S-]
barrier: 1.79 ± 0.02 eV
reaction energy: 1.45 ± 0.02 eV

reactant: CC1N=NSCN1
product: C/C=N/N=S.C=N
barrier: 2.25 ± 0.02 eV
reaction energy: 1.93 ± 0.02 eV

reactant: CC1N=NSCN1
product: C=NC(C)NN=S
barrier: 2.64 ± 0.02 eV
reaction energy: 0.64 ± 0.02 eV

---

reactant: CCC1(C)B(CP)SP1S
product: CCC(C)(P=S)B(S)CP
barrier: 1.67 ± 0.03 eV
reaction energy: 0.58 ± 0.03 eV

reactant: CCC1(C)B(CP)SP1S
product: CCC(C)B(CP)SP=S
barrier: 2.32 ± 0.03 eV
reaction energy: 0.09 ± 0.03 eV

reactant: CCC1(C)B(CP)SP1S
product: CCC(C)P(S)S/B=C\P
barrier: 2.79 ± 0.03 eV
reaction energy: 1.50 ± 0.03 eV

---

reactant: CCO[C@@]1(C)C[C@H](O)C1
product: C=C1CC(O)C1.CCO
barrier: 3.15 ± 0.02 eV
reaction energy: 0.92 ± 0.02 eV

reactant: CCO[C@@]1(C)C[C@H](O)C1
product: CCOC1(C)C=CC1.O
barrier: 3.22 ± 0.02 eV
reaction energy: 0.78 ± 0.02 eV

reactant: CCO[C@@]1(C)C[C@H](O)C1
product: CCOC(C)(C)CC=O
barrier: 3.32 ± 0.02 eV
reaction energy: -0.55 ± 0.02 eV

reactant: CCO[C@@]1(C)C[C@H](O)C1
product: CCOC(C)(C)/C=C/O
barrier: 3.37 ± 0.09 eV
reaction energy: -0.16 ± 0.02 eV

reactant: CCO[C@@]1(C)C[C@H](O)C1
product: C=C(CC(C)O)OCC
barrier: 3.68 ± 0.09 eV
reaction energy: -0.36 ± 0.02 eV

reactant: CCO[C@@]1(C)C[C@H](O)C1
product: CC=O.C[C@@H]1C[C@H](O)C1
barrier: 3.92 ± 0.09 eV
reaction energy: 0.29 ± 0.02 eV

---

reactant: CCCC1=C(S)SCC(O)C1
product: C=C(CCC)C(=S)S.C=CO
barrier: 2.45 ± 0.03 eV
reaction energy: 1.60 ± 0.03 eV

reactant: CCCC1=C(S)SCC(O)C1
product: C=C(CCC)C(S)SCC=O
barrier: 2.56 ± 0.03 eV
reaction energy: 0.84 ± 0.03 eV

reactant: CCCC1=C(S)SCC(O)C1
product: CCC[C@H]1C[C@H]2CS[C@]1(S)O2
barrier: 2.75 ± 0.03 eV
reaction energy: -0.01 ± 0.03 eV

reactant: CCCC1=C(S)SCC(O)C1
product: [CH2-][SH+]/C(S)=C(\CC=O)CCC
barrier: 3.56 ± 0.03 eV
reaction energy: 3.21 ± 0.03 eV

reactant: CCCC1=C(S)SCC(O)C1
product: CCC/C(CC=O)=C(\S)SC
barrier: 4.10 ± 0.03 eV
reaction energy: 0.62 ± 0.03 eV

reactant: CCCC1=C(S)SCC(O)C1
product: CCC/C(C)=C(\S)SCC=O
barrier: 4.13 ± 0.03 eV
reaction energy: 0.59 ± 0.03 eV

---

reactant: [SiH3][C@H]1OCCO[C@@H]1P
product: OCCOC([SiH3])C=P
barrier: 2.28 ± 0.03 eV
reaction energy: 0.36 ± 0.02 eV

reactant: [SiH3][C@H]1OCCO[C@@H]1P
product: [SiH3]OCCO/C=C\P
barrier: 2.67 ± 0.03 eV
reaction energy: -0.71 ± 0.02 eV

reactant: [SiH3][C@H]1OCCO[C@@H]1P
product: OCCO/C([SiH3])=C/P
barrier: 3.43 ± 0.02 eV
reaction energy: 0.27 ± 0.03 eV

reactant: [SiH3][C@H]1OCCO[C@@H]1P
product: OCCO/C(P)=C/[SiH3]
barrier: 3.44 ± 0.02 eV
reaction energy: 0.04 ± 0.03 eV

reactant: [SiH3][C@H]1OCCO[C@@H]1P
product: C=CO[C@H]([SiH3])[C@H](O)P
barrier: 3.81 ± 0.02 eV
reaction energy: 0.45 ± 0.02 eV

---

reactant: OC1CNCC1=S
product: C=[NH+]C/C([S-])=C/O
barrier: 1.97 ± 0.09 eV
reaction energy: 1.30 ± 0.02 eV

reactant: OC1CNCC1=S
product: S[C@]12CNC[C@H]1O2
barrier: 2.30 ± 0.02 eV
reaction energy: 0.81 ± 0.02 eV

reactant: OC1CNCC1=S
product: O=CC1([S-])C[NH2+]C1
barrier: 2.32 ± 0.02 eV
reaction energy: 1.52 ± 0.02 eV

reactant: OC1CNCC1=S
product: O[C@H]1CN2C[C@@]12S
barrier: 2.92 ± 0.02 eV
reaction energy: 1.36 ± 0.02 eV

reactant: OC1CNCC1=S
product: CNCC(=S)C=O
barrier: 4.15 ± 0.02 eV
reaction energy: 0.45 ± 0.02 eV

---

reactant: C[C@H]1OC=C(Cl)C[C@H]1Cl
product: C/C=C\Cl.C=C(Cl)C=O
barrier: 2.42 ± 0.03 eV
reaction energy: 1.35 ± 0.03 eV

reactant: C[C@H]1OC=C(Cl)C[C@H]1Cl
product: C=C[C@H](Cl)C[C@@H](Cl)C=O
barrier: 2.55 ± 0.03 eV
reaction energy: 0.35 ± 0.03 eV

reactant: C[C@H]1OC=C(Cl)C[C@H]1Cl
product: C=CC(Cl)C/C(Cl)=C\O
barrier: 2.99 ± 0.03 eV
reaction energy: 0.73 ± 0.03 eV

reactant: C[C@H]1OC=C(Cl)C[C@H]1Cl
product: C/C=C(/Cl)C/C(Cl)=C\O
barrier: 3.31 ± 0.09 eV
reaction energy: 0.60 ± 0.03 eV

reactant: C[C@H]1OC=C(Cl)C[C@H]1Cl
product: C/C=C(/Cl)CC(Cl)C=O
barrier: 3.41 ± 0.03 eV
reaction energy: 0.27 ± 0.03 eV

reactant: C[C@H]1OC=C(Cl)C[C@H]1Cl
product: C[C@H]1OC=C=C[C@H]1Cl.Cl
barrier: 4.08 ± 0.03 eV
reaction energy: 2.64 ± 0.03 eV